Calculated barriers (gas phase, electronic energies; closed-shell steps only; machine-learned potential, ±2 kJ/mol)

reaction, barrier (kJ/mol)
CN(C)CC(=O)O/N=C/Cl >> C=C(O)O/N=C/Cl.C=NC  302
CC(=O)O/N=C/CN >> CC(=O)O.N#CCN  149
CC(=O)O/N=C/CN >> CC(=O)ON/C=C/N  274
CC(=O)O/N=C/CN >> C=C(O)O/N=C/CN  316
CC(=O)O/N=C/CN >> C=C=O.NCCN=O  337